Calculated reactions, lowest barriers found (gas phase, no zero-point energy; products apart, ions in contact; closed-shell steps only; ±3 kJ/mol)

{
  "reactant": "CN1C[C@@H](S)O[C@H](Cl)O1",
  "reactions_kj_mol": [
    {
      "product": "CN(CC=S)OC(O)Cl",
      "barrier": 191,
      "reaction_energy": 44
    },
    {
      "product": "CN(CC(S)Cl)OC=O",
      "barrier": 218,
      "reaction_energy": -24
    },
    {
      "product": "CN1C=COC(Cl)O1.S",
      "barrier": 290,
      "reaction_energy": 92,
      "type": "loss of hydrogen sulfide"
    },
    {
      "product": "CN[C@@H]1O[C@@H](Cl)O[C@@H]1S",
      "barrier": 302,
      "reaction_energy": -139
    }
  ]
}

* * *

{
  "reactant": "CCO/C(=C\\N)CSC",
  "reactions_kj_mol": [
    {
      "product": "C=C.CSCC(=O)CN",
      "barrier": 189,
      "reaction_energy": 35,
      "type": "loss of ethylene"
    }
  ]
}

* * *

{
  "reactant": "C=C(CS)CCCl",
  "reactions_kj_mol": [
    {
      "product": "CC1(CCCl)CS1",
      "barrier": 218,
      "reaction_energy": -25
    },
    {
      "product": "C=CC(=C)CS.Cl",
      "barrier": 256,
      "reaction_energy": 66,
      "type": "loss of hydrogen chloride"
    },
    {
      "product": "C=C(C=S)CCCl.[H][H]",
      "barrier": 364,
      "reaction_energy": 122,
      "type": "loss of hydrogen"
    }
  ]
}

* * *

{
  "reactant": "CC(C)CC#[N+]C(C)(C)C",
  "reactions_kj_mol": [
    {
      "product": "C=C=[NH+]C(C)(C)C.C=CC",
      "barrier": 253,
      "reaction_energy": 165,
      "type": "loss of propene"
    }
  ]
}

* * *

{
  "reactant": "C[C@H](N)[C@H]([C@H](C)CS)[C@@H](C)O",
  "reactions_kj_mol": [
    {
      "product": "CC=O.C[C@H](CS)C[C@H](C)N",
      "barrier": 376,
      "reaction_energy": 45,
      "type": "loss of acetaldehyde"
    },
    {
      "product": "CC=N.C[C@H](CS)C[C@@H](C)O",
      "barrier": 418,
      "reaction_energy": 60
    }
  ]
}

* * *

{
  "reactant": "C/N=C(/Cl)OF",
  "reactions_kj_mol": [
    {
      "product": "C/N=C(\\F)OCl",
      "barrier": 100,
      "reaction_energy": -186
    }
  ]
}

* * *

{
  "reactant": "C=C1C[C@@](O)(F)[C@@H]1Cl",
  "reactions_kj_mol": [
    {
      "product": "C=C1CC(=O)C1Cl.F",
      "barrier": 203,
      "reaction_energy": 52,
      "type": "loss of hydrogen fluoride"
    },
    {
      "product": "C/C(=C\\Cl)CC(=O)F",
      "barrier": 219,
      "reaction_energy": -96
    },
    {
      "product": "C=C(C)C(Cl)C(=O)F",
      "barrier": 244,
      "reaction_energy": -75
    },
    {
      "product": "C=C1CC(O)=C1Cl.F",
      "barrier": 255,
      "reaction_energy": 78,
      "type": "loss of hydrogen fluoride"
    },
    {
      "product": "C=C1C=C(O)C1Cl.F",
      "barrier": 258,
      "reaction_energy": 84,
      "type": "loss of hydrogen fluoride"
    }
  ]
}

* * *

{
  "reactant": "COC(Cl)(C#CBr)B(C)C",
  "reactions_kj_mol": [
    {
      "product": "C=O.CB(C)C(Cl)=C=CBr",
      "barrier": 212,
      "reaction_energy": 10,
      "type": "loss of formaldehyde"
    },
    {
      "product": "COC1(Cl)B(C)C(Br)=C1C",
      "barrier": 266,
      "reaction_energy": -105
    }
  ]
}